Calculated reaction path (gas phase, electronic energies; ±3 kJ/mol)

CS(=O)(=O)CC=[NH2+] → CS(=O)(O)=CC=[NH2+] ([1,3] hydrogen shift)

15
reactant, positions in Å
C 0.673 1.593 -0.669
C 0.881 0.315 0.068
N -0.478 2.122 -0.844
S -0.539 -0.791 -0.120
C -0.288 -2.031 1.091
O -1.675 0.016 0.256
O -0.457 -1.341 -1.429
H 1.533 2.117 -1.066
H 1.014 0.552 1.127
H 1.778 -0.179 -0.299
H -0.576 2.994 -1.349
H -1.311 1.626 -0.492
H 0.648 -2.544 0.882
H -0.308 -1.584 2.079
H -1.125 -2.717 0.967

15
transition state, 170 kJ/mol above the reactant
C -0.378 -1.609 0.796
C -0.198 -0.838 -0.377
N 0.017 -1.299 1.995
S 0.509 0.760 -0.309
C -0.419 1.969 -1.166
O 0.788 1.184 1.029
O 1.649 0.345 -1.187
H -0.836 -2.584 0.678
H -0.867 -1.025 -1.207
H 1.102 -0.818 -0.998
H 0.447 -0.399 2.182
H -0.110 -1.949 2.755
H 0.244 2.829 -1.265
H -0.684 1.579 -2.146
H -1.291 2.224 -0.570

15
product, 28 kJ/mol relative to the reactant
C -0.667 -1.478 0.885
C -0.355 -0.852 -0.302
N -0.306 -1.177 2.117
S 0.551 0.549 -0.373
C -0.327 1.846 -1.147
O 1.072 0.924 0.901
O 1.632 0.368 -1.483
H -1.299 -2.353 0.798
H -0.731 -1.230 -1.240
H 2.222 -0.379 -1.292
H 0.293 -0.391 2.316
H -0.634 -1.739 2.881
H 0.369 2.671 -1.283
H -0.711 1.491 -2.099
H -1.134 2.119 -0.470

Changing bonds at start, saddle and product (Å; atoms numbered as listed): C2–H10 1.09, 1.44, 2.80; O7–H10 2.76, 1.30, 0.97


C/C(S)=C\C(O)C#CCl → CC(=S)[C@H]1/C(=C/Cl)[C@@H]1O

16
reactant, positions in Å
C -2.092 -0.474 -0.052
C -1.140 0.616 0.349
S -1.971 1.874 1.266
C 0.172 0.670 0.086
C 0.956 -0.344 -0.695
O 1.514 0.244 -1.871
C 2.068 -0.857 0.108
C 2.950 -1.267 0.817
Cl 4.157 -1.824 1.773
H -2.464 -0.990 0.832
H -1.627 -1.205 -0.706
H -2.951 -0.048 -0.571
H -0.896 2.622 1.531
H 0.759 1.510 0.439
H 0.324 -1.189 -0.971
H 0.796 0.699 -2.319

16
transition state, 158 kJ/mol above the reactant
C -1.888 -0.661 0.042
C -1.061 0.580 0.210
S -1.030 1.370 1.728
C 0.015 0.885 -0.589
C 0.893 -0.200 -1.112
O 1.856 0.143 -2.071
C 1.482 -0.313 0.237
C 1.517 -0.114 1.482
Cl 2.425 -0.544 2.830
H -1.504 -1.465 0.674
H -1.903 -0.998 -0.994
H -2.911 -0.466 0.357
H 0.395 0.708 1.871
H 0.526 1.824 -0.417
H 0.353 -1.114 -1.366
H 1.389 0.402 -2.869

16
product, -33 kJ/mol relative to the reactant
C -1.871 -0.642 0.332
C -1.350 0.761 0.221
S -2.300 2.060 0.459
C 0.072 0.932 -0.139
C 0.806 -0.101 -1.047
O 1.752 0.369 -1.948
C 1.112 0.000 0.358
C 1.790 -0.394 1.415
Cl 2.985 -1.634 1.338
H -1.171 -1.282 0.870
H -1.994 -1.059 -0.670
H -2.837 -0.649 0.825
H 1.648 0.023 2.400
H 0.395 1.955 -0.285
H 0.223 -0.956 -1.375
H 1.293 0.657 -2.741

Bond lengths, start to saddle to product (Å; atoms in order): S3–H13 1.34, 1.58, 4.85; C4–C7 2.43, 2.07, 1.48; C8–H13 5.52, 1.44, 1.08


C[C@@H]1CC(=S)N(O)[C@@H](C)C1 → CC1=NC(=S)CC(C)C1.O (loss of water)

23
reactant, positions in Å
C 2.233 0.651 1.315
C 1.098 0.159 0.431
C 0.902 1.078 -0.766
C -0.336 0.791 -1.576
S -0.534 1.335 -3.145
N -1.298 0.105 -0.980
O -2.450 -0.168 -1.682
C -1.327 -0.511 0.342
C -1.249 -2.027 0.213
C -0.216 0.083 1.195
H 2.000 1.635 1.725
H 2.403 -0.031 2.148
H 3.161 0.735 0.750
H 1.351 -0.840 0.064
H 1.750 1.038 -1.448
H 0.825 2.114 -0.424
H -2.254 0.276 -2.549
H -2.298 -0.244 0.761
H -2.032 -2.392 -0.445
H -0.285 -2.334 -0.193
H -1.374 -2.482 1.193
H -0.113 -0.523 2.096
H -0.496 1.092 1.510

23
transition state, 328 kJ/mol above the reactant
C 2.143 0.974 1.278
C 1.205 0.131 0.427
C 1.150 0.660 -1.026
C -0.283 0.770 -1.541
S -0.845 2.076 -2.338
N -0.971 -0.372 -1.239
O -2.874 0.109 -1.251
C -1.078 -0.744 0.083
C -1.143 -2.235 0.329
C -0.216 0.094 1.006
H 1.782 2.003 1.335
H 2.209 0.581 2.291
H 3.148 0.993 0.856
H 1.575 -0.897 0.409
H 1.704 0.006 -1.699
H 1.584 1.654 -1.102
H -3.039 1.041 -1.480
H -2.293 -0.259 -0.068
H -1.737 -2.716 -0.444
H -0.145 -2.680 0.325
H -1.598 -2.437 1.297
H -0.215 -0.330 2.010
H -0.599 1.116 1.074

23
product, -74 kJ/mol relative to the reactant
C 2.556 0.908 1.252
C 1.499 0.165 0.449
C 1.264 0.839 -0.921
C -0.202 1.024 -1.224
S -0.821 2.350 -1.932
N -1.028 -0.040 -0.861
O -3.292 -1.287 -2.202
C -0.864 -0.522 0.319
C -1.689 -1.671 0.781
C 0.177 0.072 1.223
H 2.233 1.932 1.445
H 2.735 0.420 2.211
H 3.499 0.949 0.710
H 1.841 -0.858 0.281
H 1.687 0.227 -1.720
H 1.743 1.814 -0.973
H -3.813 -0.738 -2.787
H -2.560 -0.722 -1.913
H -2.402 -1.972 0.019
H -1.036 -2.510 1.032
H -2.218 -1.398 1.694
H 0.296 -0.521 2.129
H -0.139 1.077 1.520

Bond lengths, start to saddle to product (Å; atoms in order): N6–O7 1.38, 1.96, 2.91; C8–H18 1.09, 1.32, 2.81; O7–H18 2.45, 1.37, 0.97